Hydrogen shift: 6 computed examples (electronic energies, gas phase; closed-shell steps only; ±0.6 kcal/mol)

reaction energy, barrier in kcal/mol
CCC1=NCCN1C>>CCC1=N[CH-]C[NH+]1C  57.2  72.9
O=C1CNOCC1=O>>O=C1C[NH2+]OC=C1[O-]  48.0  55.8
O=C1[C@H]2CNN(C2)[C@@H]1CBr>>O=C1[C@@H]2[CH-]N([NH2+]C2)[C@@H]1CBr  64.8  71.7
N=C(ON)C1=CSCO1>>[NH-]/C(ON)=C1\C[S+]=CO1  41.5  72.2
CN1C=CCCN1>>C[NH+]1C=C[CH-]CN1  49.2  59.9
C=C1CC(C)OCN1>>C=C1[CH-]C(C)OC[NH2+]1  58.4  78.0